Reactions found by calculation (electronic energies, gas phase; relative to separate molecules)

CO[CH:4]=[CH2:3].O=S(CBr)([CH3:1])=[O:2] → CO[CH:4]([O:2]S(=O)(CBr)=[CH2:1])[CH3:3] (addition): broken C1–H5; formed O2–C4, H5–C3; activation energy 47.4 ± 0.7 kcal/mol, energy change 25.3 ± 0.7 kcal/mol

CO[CH:4]=[CH2:3].CS(=O)([CH2:1]Br)=[O:2] → CO[CH:4]([O:2]S(C)(=O)=[CH:1]Br)[CH3:3] (addition): broken C1–H5; formed O2–C4, H5–C3; activation energy 48.4 ± 0.7 kcal/mol, energy change 24.4 ± 0.7 kcal/mol

---

C[C@]1(Br)CO[C@:1]2(C)[O:3][N:2]1[S:4]2 → CC(Br)(CO[C:1](C)=[O:3])[N:2]=[S:4] (rearrangement): broken C1–S4, N2–O3; activation energy 23.9 ± 0.7 kcal/mol, energy change -38.8 ± 2.1 kcal/mol

C[C@]12OC[C@:1](C)([Br:2])[N:3](S1)[O:4]2 → C[C@]12OC[C@:1](C)([N:3]([Br:2])S1)[O:4]2 (rearrangement): broken C1–Br2, N3–O4; formed C1–O4, Br2–N3; activation energy 32.9 ± 0.8 kcal/mol, energy change -31.7 ± 0.7 kcal/mol

C[C@]1(Br)CO[C@:1]2(C)[O:3][N:2]1[S:4]2 → CC(Br)(CO[C:1](C)=[S:4])[N:2]=[O:3] (rearrangement): broken C1–O3, N2–S4; activation energy 39.7 ± 0.7 kcal/mol, energy change -7.0 ± 0.7 kcal/mol